Lowest calculated barriers found (gas phase, electronic energies; reactants and products apart)

Start: C1=C(C2CO2)C1.C=[N+]=[N-]
- C1O[C@@H]1[C@]12CN=N[C@H]1C2: energy change -2.72 ± 0.03 eV, activation energy 0.41 ± 0.03 eV  ([3+2] cycloaddition)
- C=NN1CC(C2=CC2)O1: energy change 0.25 ± 0.03 eV, activation energy 2.50 ± 0.03 eV

Start: C=C1C(=C(C)C)C1CCO
- C=C(C)C1=C(C)C1CCO: energy change 0.01 ± 0.02 eV, activation energy 2.04 ± 0.02 eV  ([1,5] hydrogen shift)
- C=C/C(=C/CCO)C(=C)C: energy change -1.05 ± 0.02 eV, activation energy 2.53 ± 0.09 eV
- CC(C)=C1[C@@H]2C[C@@H](O)[C@]12C: energy change -0.29 ± 0.02 eV, activation energy 2.53 ± 0.09 eV
- C=C=C(CCCO)C(=C)C: energy change -0.56 ± 0.02 eV, activation energy 2.70 ± 0.09 eV
- C=CC1C(=C)C1=C(C)C.O: energy change 0.46 ± 0.02 eV, activation energy 3.07 ± 0.02 eV  (loss of water)
- CC(C)=C1[C@@H]2CCOC[C@@H]12: energy change 0.54 ± 0.02 eV, activation energy 4.14 ± 0.02 eV

Start: NC1=CC1.[SiH4]
- C=C(N)C[SiH3]: energy change -2.77 ± 0.02 eV, activation energy 1.46 ± 0.02 eV
- NC1([SiH3])CC1: energy change -2.17 ± 0.02 eV, activation energy 1.66 ± 0.02 eV  (addition)
- N[C@@H]1C[C@H]1[SiH3]: energy change -2.24 ± 0.02 eV, activation energy 1.68 ± 0.02 eV  (addition)
- NC1=C([SiH3])C1.[H][H]: energy change -0.15 ± 0.02 eV, activation energy 2.68 ± 0.02 eV

Start: C/C=C(\C=S)CNCC
- C/C=[NH+]/C/C(=C/[S-])CC: energy change 1.12 ± 0.03 eV, activation energy 1.84 ± 0.03 eV  ([1,5] hydrogen shift)
- C/C=C(\C=S)CN.C=C: energy change 0.85 ± 0.03 eV, activation energy 3.30 ± 0.03 eV  (loss of ethylene)
- C[C@H]1[C@H](C)NC[C@@H]1C=S: energy change -0.66 ± 0.03 eV, activation energy 3.69 ± 0.03 eV
- C.C=NC/C(C=S)=C/C: energy change 0.67 ± 0.03 eV, activation energy 4.52 ± 0.03 eV  (loss of methane)

Start: C=C(NC)C(=O)CN
- C/N=C1\CC1(O)CN: energy change 1.50 ± 0.02 eV, activation energy 2.23 ± 0.02 eV
- CN/C(C)=C(\[O-])C=[NH2+]: energy change 0.36 ± 0.03 eV, activation energy 2.34 ± 0.03 eV  ([1,4] hydrogen shift)
- CNC1(C)NCC1=O: energy change 0.54 ± 0.02 eV, activation energy 2.87 ± 0.09 eV
- C/N=C(/C)C(=O)CN: energy change 0.19 ± 0.02 eV, activation energy 2.94 ± 0.02 eV  ([1,3] hydrogen shift)
- C=C(NC)/C(O)=C/N: energy change 0.38 ± 0.02 eV, activation energy 3.59 ± 0.03 eV  ([1,3] hydrogen shift)

Start: Br.C1=C(c2ccco2)C1
- BrC1(c2ccco2)CC1: energy change -1.73 ± 0.03 eV, activation energy 0.59 ± 0.03 eV  (addition)
- BrC1C=CC(=C2CC2)O1: energy change -0.84 ± 0.03 eV, activation energy 0.60 ± 0.03 eV  (addition)
- BrC1(C2=CC2)C=CCO1: energy change 0.11 ± 0.03 eV, activation energy 0.97 ± 0.03 eV  (addition)
- BrC1C=C(C2=CC2)OC1: energy change -0.12 ± 0.03 eV, activation energy 1.16 ± 0.03 eV  (addition)
- BrC1(C2=CC2)CC=CO1: energy change 0.09 ± 0.03 eV, activation energy 1.27 ± 0.03 eV  (addition)
- BrC1C/C1=C1\CC=CO1: energy change -0.56 ± 0.03 eV, activation energy 1.33 ± 0.03 eV  (addition)
- Br[C@@H]1C[C@H]1c1ccco1: energy change -1.69 ± 0.03 eV, activation energy 1.52 ± 0.03 eV  (addition)

Start: COC1=CC1.c1c[nH]cn1
- CO[C@@]12C[C@@H]1[C@H]1N=C[C@@H]2N1: energy change -1.10 ± 0.03 eV, activation energy 0.89 ± 0.03 eV  ([4+2] cycloaddition)

Start: Br.CC#CC1=CC1
- CC#CC1(Br)CC1: energy change -1.74 ± 0.02 eV, activation energy 0.91 ± 0.09 eV  (addition)
- CC(Br)=C=C1CC1: energy change -1.36 ± 0.02 eV, activation energy 0.92 ± 0.02 eV  (addition)
- CC=C=C1CC1Br: energy change -1.27 ± 0.02 eV, activation energy 1.22 ± 0.02 eV  (addition)
- C=CC#CC(C)Br: energy change -2.09 ± 0.02 eV, activation energy 1.55 ± 0.09 eV

Start: C=CN(C)C.N#CCC1=CC1
- CC(N=C=CC1=CC1)N(C)C: energy change 0.04 ± 0.03 eV, activation energy 1.08 ± 0.03 eV  (addition)
- CN(C)CCN=C=CC1=CC1: energy change 0.25 ± 0.03 eV, activation energy 2.07 ± 0.03 eV  (addition)

Start: NC1=C(N=O)[C@@H]2CO[C@H]1C2
- N=C1/C(=N\O)[C@@H]2CO[C@H]1C2: energy change -0.41 ± 0.03 eV, activation energy 0.17 ± 0.03 eV  ([1,5] hydrogen shift)
- C=O.NC1=CCC=C1N=O: energy change 1.07 ± 0.03 eV, activation energy 1.82 ± 0.03 eV  (retro-[4+2] cycloaddition)
- N[C@@]12C[C@@H]1OCC=C2N=O: energy change 1.21 ± 0.03 eV, activation energy 2.63 ± 0.09 eV  ([1,3] shift of a group)
- N[C@]12/C(=N/O)[C@@H]3CO[C@H]1[C@@H]32: energy change 0.82 ± 0.03 eV, activation energy 3.23 ± 0.03 eV
- N=C=C(N=O)C1CCOC1: energy change 0.94 ± 0.03 eV, activation energy 4.27 ± 0.03 eV

Start: C=C1OC1C=O.CC1(F)CCN1
- C=C1O[C@@H]1[C@@H](O)N1CC[C@@]1(C)F: energy change -0.79 ± 0.04 eV, activation energy 1.19 ± 0.04 eV  (addition)
- C=C1O[C@@H]1[C@H](O)N1CC[C@@]1(C)F: energy change -0.65 ± 0.04 eV, activation energy 1.25 ± 0.04 eV  (addition)
- C=C(OCC=O)N1CCC1(C)F: energy change -1.63 ± 0.04 eV, activation energy 2.02 ± 0.04 eV

Start: CC(O)(Cl)OC(O)=S
- CC(=O)Cl.O=C(O)S: energy change -0.27 ± 0.02 eV, activation energy 0.58 ± 0.03 eV
- CC(O)(Cl)OC(=O)S: energy change -0.37 ± 0.02 eV, activation energy 1.23 ± 0.02 eV  ([1,3] hydrogen shift)
- CC(=O)OC(O)=S.Cl: energy change 0.08 ± 0.02 eV, activation energy 1.42 ± 0.02 eV  (loss of hydrogen chloride)
- C=C(O)Cl.O=C(O)S: energy change 0.62 ± 0.02 eV, activation energy 1.46 ± 0.02 eV